Calculated relative energies of isomers, kcal/mol (gas phase, no zero-point energy; best shapes found; machine-learned potential)

isomer,energy
N=N[C@H]1CS[C@H]1C/C=N/O,0
NN1[C@H](N=O)C[C@@H]2SC[C@@H]21,5 ± 1
[NH2+]=N[C@H]1CS[C@H]1C/C=N/[O-],41 ± 2